Hydrogen shift, calculated reaction energy (gas phase, no zero-point energy; closed-shell steps only; machine-learned potential)

(reaction energy; kcal/mol)
- CCc1nc[nH]c(=O)n1 → CCc1ncnc(O)n1: -1 ± 1
- C1=NSCC1 → C1=C[N-][SH+]C1: 42 ± 1
- O=CC1=C(O)C(Cl)CS1 → [O-]/C=C1\[SH+]CC(Cl)=C1O: 47 ± 1
- N=NC1=NCNN1 → N=N[C-]1NCN=[NH+]1: 9 ± 1
- COC(=O)[Si]1(S)NOCC1=O → COC(=O)[Si]1(S)[NH2+]OC=C1[O-]: 37 ± 1
- FC(=S)C1=CCCO1 → F/C([S-])=C1/CCC=[O+]1: 31 ± 2
- S[C@]12CCN[C@H]1CC2 → S[C@]12[CH-]C[NH2+][C@H]1CC2: 66 ± 1
- C=C1CCNC1F → C=C1[CH-]C[NH2+]C1F: 63 ± 1
- C=C1NCCOC1OC → C=C1[NH2+]C[CH-]OC1OC: 76 ± 1
- C[C@H]1CC[Si@@](F)(CS)NC1 → C[C-]1CC[Si](F)(CS)[NH2+]C1: 77 ± 1
- CC(=O)O/N=C\C=C\c1ccc(N)cc1 → CC(=O)O/N=C\C=C\C1=CCC(=N)C=C1: 30 ± 1
- N=C/C=C\c1ccc(Cl)cc1 → N=C=C/C=C1\C=CC(Cl)=CC1: 36 ± 1